Calculated reactions and barriers (electronic energies, gas phase; relative to the pair in contact; products in contact; from a machine-learned potential, ±3 kJ/mol)

reactant: C=C=[CH:1]c1ccc(OC)cc1.C[O-:2]
product: C=C=[C-:1]c1ccc(OC)cc1.C[OH:2]
bonds: broken C1–H3; formed H3–O2
barrier: 4 kJ/mol
reaction energy: -17 kJ/mol

reactant: C=[C:1]=CCc1ccccc1.[Cl-:2]
product: [CH2-]/[C:1](=C\Cc1ccccc1)[Cl:2]
bonds: formed C1–Cl2
barrier: 132 kJ/mol
reaction energy: 112 kJ/mol

reactant: C(=CCc1ccccc1)=[CH2:1].[Cl-:2]
product: [C-](=C\Cc1ccccc1)/[CH2:1][Cl:2]
bonds: formed C1–Cl2
barrier: 191 kJ/mol
reaction energy: 183 kJ/mol

reactant: C=C=[CH:1][CH2:2]c1ccccc1.[Cl-:3]
product: C=C=[CH:1][Cl:3].c1ccc([CH2-:2])cc1
bonds: broken C1–C2; formed C1–Cl3
barrier: 319 kJ/mol
reaction energy: 276 kJ/mol

reactant: C=[C:1]=Cc1ccco1.C[S-:2]
product: C=[C:1]([CH-]c1ccco1)[S:2]C
bonds: formed C1–S2
barrier: 18 kJ/mol
reaction energy: -61 kJ/mol

reactant: C(=Cc1ccco1)=[CH2:1].C[S-:2]
product: C[S:2][CH2:1]/[C-]=C/c1ccco1
bonds: formed C1–S2
barrier: 47 kJ/mol
reaction energy: 34 kJ/mol

reactant: C=C=C[c:1]1ccc[o:2]1.C[S-:3]
product: C=C=C/[C:1](=C\C=C/[O-:2])[S:3]C
bonds: broken C1–O2; formed C1–S3
barrier: 195 kJ/mol
reaction energy: -42 kJ/mol

reactant: C(=Cc1ccco1)=[CH2:1].[CH3:2][S-:3]
product: C([CH-]c1ccco1)#[CH:1].[CH3:2][SH:3]
bonds: broken C1–H4, C2–H5; formed H4–C2, S3–H5
barrier: 282 kJ/mol
reaction energy: 57 kJ/mol

reactant: CS(=O)(=O)C[SH:1].[O-][N+]([O-])=[CH2:2]
product: CS(=O)(=O)C[S-:1].O=[N+]([O-])[CH3:2]
bonds: broken S1–H3; formed H3–C2
barrier: 21 kJ/mol
reaction energy: -38 kJ/mol

reactant: O=S(=O)(CS)[CH3:1].[O-][N+]([O-])=[CH2:2]
product: O=S([O-])(CS)=[CH2:1].O=[N+]([O-])[CH3:2]
bonds: broken C1–H3; formed H3–C2
barrier: 117 kJ/mol
reaction energy: 93 kJ/mol

reactant: C=[N+]([O-])[O-:3].C[S:2](=O)(=O)[CH2:1]S
product: C=[N+]([O-])[O:3][CH2:1]S.C[S:2](=O)[O-]
bonds: broken C1–S2; formed C1–O3
barrier: 194 kJ/mol
reaction energy: 80 kJ/mol